Calculated reaction energies (electronic energies, gas phase; products apart; closed-shell steps only; ±1 kcal/mol)

Start: NC(=O)[C@H]1CC[C@@H]1c1ccc(N)cc1

| product | reaction energy (kcal/mol) |
|---|---|
| N=C1C=CC([C@H]2CC[C@@H]2C(N)=O)=CC1 | +27.3 |
| N=C=O.Nc1ccc(C2CCC2)cc1 | +19.8 |

* * *

Start: C=C(C)[C@H]1CC[C@@H]1CC#N

| product | reaction energy (kcal/mol) |
|---|---|
| CC(C)=CCC/C=C/C#N | -4.0 |